Lowest calculated barriers found (gas phase, electronic energies; relative to separate molecules; products apart, ions in contact; closed-shell steps only)

Reactant: C/C(O)=C1\C=NCC=C1N
Product: CC(=O)C1=C(N)CCN=C1
Barrier: 50.6 ± 0.7 kcal/mol
Reaction energy: -15.9 ± 0.7 kcal/mol

Reactant: C/C(O)=C1\C=NCC=C1N
Product: C=C/C(N)=C(\C#N)C(C)O
Barrier: 91.8 ± 2.1 kcal/mol
Reaction energy: 4.1 ± 0.7 kcal/mol

Reactant: C/C(O)=C1\C=NCC=C1N
Product: C[C@]1(O)[C@@H]2C=NC[C@H]1C2=N
Barrier: 99.1 ± 0.7 kcal/mol
Reaction energy: 21.2 ± 0.7 kcal/mol

Reactant: C/C(O)=C1\C=NCC=C1N
Product: C/C(O)=C1\CN2CC2C1=N
Barrier: 107.5 ± 0.7 kcal/mol
Reaction energy: 14.4 ± 0.7 kcal/mol

Reactant: BrSC1C=C1.CC1CN1CS
Product: CC1C[NH+]1CSSC1C=C1.[Br-]
Barrier: 27.5 ± 0.8 kcal/mol
Reaction energy: -23.7 ± 0.8 kcal/mol

Reactant: BrSC1C=C1.CC1CN1CS
Product: C[C@@H]1CN1CS[C@@H]1C[C@@H]1SBr
Barrier: 42.5 ± 0.8 kcal/mol
Reaction energy: -47.5 ± 0.8 kcal/mol

Reactant: CN(C)C(C)(C)N
Product: CC(C)=N.CNC
Barrier: 52.3 ± 0.5 kcal/mol
Reaction energy: 13.3 ± 0.5 kcal/mol

Reactant: CN(C)C(C)(C)N
Product: C=C(C)N.CNC
Barrier: 66.2 ± 0.5 kcal/mol
Reaction energy: 17.1 ± 0.5 kcal/mol

Reactant: CN(C)C(C)(C)N
Product: C=C(C)N(C)C.N
Barrier: 71.9 ± 0.5 kcal/mol
Reaction energy: 12.9 ± 0.5 kcal/mol

Reactant: CN(C)C(C)(C)N
Product: C.CC(=N)N(C)C
Barrier: 80.5 ± 0.5 kcal/mol
Reaction energy: 4.0 ± 0.5 kcal/mol

Reactant: CC(=S)CNO
Product: CC1(S)CNO1
Barrier: 44.5 ± 0.4 kcal/mol
Reaction energy: 10.4 ± 0.5 kcal/mol

Reactant: CC(=S)CNO
Product: C=C(C)S.N=O
Barrier: 47.5 ± 0.4 kcal/mol
Reaction energy: 31.6 ± 0.4 kcal/mol

Reactant: CC(=S)CNO
Product: CC(=S)C=N.O
Barrier: 51.3 ± 0.4 kcal/mol
Reaction energy: -27.2 ± 0.4 kcal/mol

Reactant: CC(=S)CNO
Product: C=N.CC(O)=S
Barrier: 52.6 ± 0.5 kcal/mol
Reaction energy: -24.8 ± 0.4 kcal/mol

Reactant: CC(=S)CNO
Product: C/C(S)=C\NO
Barrier: 57.7 ± 0.4 kcal/mol
Reaction energy: 3.9 ± 0.4 kcal/mol

Reactant: CC(=S)CNO
Product: C=C(S)CNO
Barrier: 63.2 ± 0.4 kcal/mol
Reaction energy: 5.5 ± 0.4 kcal/mol

Reactant: CC(=S)CNO
Product: C=NO.C[C]S
Barrier: 64.3 ± 0.4 kcal/mol
Reaction energy: 62.4 ± 0.4 kcal/mol

Reactant: CC(=S)CNO
Product: C=NO.CC=S
Barrier: 102.3 ± 0.6 kcal/mol
Reaction energy: 15.8 ± 0.4 kcal/mol

Reactant: COCC1C=C[NH+]=C1F
Product: COCC1(F)C=CC=[NH+]1
Barrier: 21.1 ± 0.6 kcal/mol
Reaction energy: -0.2 ± 0.6 kcal/mol

Reactant: COCC1C=C[NH+]=C1F
Product: COCC1[CH+]CN=C1F
Barrier: 78.7 ± 0.6 kcal/mol
Reaction energy: 57.1 ± 0.6 kcal/mol

Reactant: COCC1C=C[NH+]=C1F
Product: C.O=CC1C=C[NH+]=C1F
Barrier: 94.2 ± 2.1 kcal/mol
Reaction energy: 8.9 ± 0.6 kcal/mol

Reactant: C=C1C[C@@H](C)[C@H]2C[C@H]2S1
Product: C=C1CC(C)C(C)=CS1
Barrier: 65.7 ± 0.6 kcal/mol
Reaction energy: -13.1 ± 0.6 kcal/mol

Reactant: C=C1C[C@@H](C)[C@H]2C[C@H]2S1
Product: C=C1CC(C)C(=C)CS1
Barrier: 66.1 ± 2.1 kcal/mol
Reaction energy: -8.7 ± 0.6 kcal/mol

Reactant: C=C1C[C@@H](C)[C@H]2C[C@H]2S1
Product: CC(=S)CC(C)C1C=C1
Barrier: 68.7 ± 0.6 kcal/mol
Reaction energy: 40.6 ± 0.6 kcal/mol

Reactant: C=C1C[C@@H](C)[C@H]2C[C@H]2S1
Product: C=C1CC(C)CC=CS1
Barrier: 80.7 ± 2.1 kcal/mol
Reaction energy: -7.0 ± 0.6 kcal/mol

Reactant: C=C1C[C@@H](C)[C@H]2C[C@H]2S1
Product: C=C=C[C@@H](C)[C@H]1C[C@H]1S
Barrier: 90.6 ± 0.7 kcal/mol
Reaction energy: 31.6 ± 0.6 kcal/mol

Reactant: COC(C)(N)C=C(C)C
Product: C/C(N)=C/C(C)C.C=O
Barrier: 47.0 ± 0.6 kcal/mol
Reaction energy: 11.7 ± 0.6 kcal/mol

Reactant: COC(C)(N)C=C(C)C
Product: C.C=C(C)/C=C(\N)OC
Barrier: 82.1 ± 0.6 kcal/mol
Reaction energy: 17.1 ± 0.6 kcal/mol

Reactant: COC(C)(N)C=C(C)C
Product: C=C(C)C.COC(C)=N
Barrier: 88.4 ± 0.6 kcal/mol
Reaction energy: 6.9 ± 0.6 kcal/mol

Reactant: COC(C)(N)C=C(C)C
Product: C.COC(=N)C=C(C)C
Barrier: 92.5 ± 0.6 kcal/mol
Reaction energy: 4.1 ± 0.6 kcal/mol

Reactant: COC(C)(N)C=C(C)C
Product: CC1(C)COC(C)(N)C1
Barrier: 98.8 ± 0.7 kcal/mol
Reaction energy: -21.8 ± 0.6 kcal/mol

Reactant: C=C[S+](C)OC(C)=O
Product: CSC1C[O+]=C(C)O1
Barrier: 30.6 ± 0.6 kcal/mol
Reaction energy: -18.8 ± 0.6 kcal/mol

Reactant: C=C[S+](C)OC(C)=O
Product: C/[S+]=C\COC(C)=O
Barrier: 30.9 ± 0.6 kcal/mol
Reaction energy: -7.6 ± 0.6 kcal/mol

Reactant: C=C[S+](C)OC(C)=O
Product: C=C=[S+]C.CC(=O)O
Barrier: 52.5 ± 0.6 kcal/mol
Reaction energy: 6.4 ± 0.6 kcal/mol